[R]C(O)C=C: calculated barriers against R (gas phase, no zero-point energy; closed-shell steps only; lowest routes found)

R = mercapto: C=CC(O)S → C[C@H]1O[C@@H]1S

| R | barrier (kcal/mol) | reaction energy (kcal/mol) |
|---|---|---|
| hydroxymethyl | 68.0 ± 0.2 | 7.7 ± 0.2 |
| tert-butyl | 68.4 ± 0.3 | 6.5 ± 0.3 |
| ethyl | 69.2 ± 0.2 | 7.2 ± 0.2 |
| trimethylsilyl | 69.3 ± 0.6 | 7.2 ± 0.6 |
| chloromethyl | 69.8 ± 0.4 | 8.3 ± 0.4 |
| carbamoyl | 69.8 ± 0.5 | 7.8 ± 0.5 |
| ethynyl | 70.4 ± 0.2 | 6.6 ± 0.2 |
| hydroxy | 71.0 ± 0.2 | 10.1 ± 0.2 |
| trifluoromethyl | 71.1 ± 0.6 | 8.6 ± 0.6 |
| fluoromethyl | 71.2 ± 0.4 | 7.8 ± 0.4 |
| dihydroxyboryl | 71.5 ± 0.5 | 8.8 ± 0.5 |
| mercapto | 72.5 ± 0.3 | 9.8 ± 0.3 |
| methoxycarbonyl | 73.3 ± 0.3 | 10.0 ± 0.3 |